Loss of methane: 10 computed examples (gas phase, electronic energies; closed-shell steps only)

barrier in kJ/mol
[BH3-][N+](C)(C)CN>>BN(C)CN.C  366 ± 2
CC(=O)NN1CC1>>C.O=C=NN1CC1  344 ± 2
C/C=C(/C)C1=CNC1C>>C.C/C=C(/C)C1=CN=C1  388 ± 3
CN/C(=C(\C)S)C(C)[SiH3]>>C.CN/C(=C\[SiH3])C(C)=S  269 ± 3
CSC(OC(C)(C)O)SC>>C.CSC(OC(C)=O)SC  346 ± 3
CC(N)(O)/C(=C\O)CN>>C.NC/C(=C/O)C(N)=O  317 ± 3
CC(C)C(C)(O)N(C)O>>C.CC(C)C(=O)N(C)O  312 ± 3
C[C@@H]1C[C@]1(PNS)[C@@H](C)S>>C.C[C@@H]1C[C@@]1(C=S)PNS  366 ± 9
C[C@@H](N)CC[Si@@H](C)S>>C.CC(N)CC[SiH]=S  232 ± 2
CCN(N)C[C@@](C)(N)[C@H](N)F>>C.CCN(N)C/C(N)=C(\N)F  509 ± 3